Calculated barriers (gas phase, electronic energies; closed-shell steps only; ±0.4 kcal/mol)

Reactant: C=C(C)CC#CC(C)=O
Product: C=C(C)C=C=C=C(C)O
Barrier: 57.5 kcal/mol

Reactant: C=C(C)CC#CC(C)=O
Product: CC(=O)C1=CC=C(C)C1
Barrier: 64.1 kcal/mol

Reactant: C=C(C)CC#CC(C)=O
Product: C=C(O)C#CCC(=C)C
Barrier: 68.5 kcal/mol

Reactant: C=C(C)CC#CC(C)=O
Product: C#CC.C=C=CC(C)=O
Barrier: 68.6 kcal/mol